Computed reactions, easiest found (gas phase, electronic energies; relative to separate molecules; products apart, ions in contact; closed-shell steps only)

OC(CF)CF.SC1=CPCS1
* FCC(CF)O[C@@H]1PCS[C@H]1S, ΔE -4.9 ± 0.9 kcal/mol, barrier 58.5 ± 0.8 kcal/mol  (addition)

CN1OC1(C)C.S=c1nc[nH]nc1Br
* CN1SC2(N=CNN=C2Br)OC1(C)C, ΔE -52.8 ± 1.0 kcal/mol, barrier 33.0 ± 2.4 kcal/mol

C1=CCPC1.[BH2-]1C2CCS[NH+]12
* B([C@@H]1CCPC1)[C@H]1CCSN1, ΔE -21.4 ± 0.8 kcal/mol, barrier 10.3 ± 0.8 kcal/mol
* [BH2-]1C2CCS[N+]12C1CCPC1, ΔE -20.8 ± 0.8 kcal/mol, barrier 57.5 ± 0.8 kcal/mol  (addition)

C#CN=C=C.OC(O)(O)CS
* C#C/N=C(/C)SCC(O)(O)O, ΔE -39.5 ± 0.8 kcal/mol, barrier 37.7 ± 0.8 kcal/mol  (addition)
* C#C[N-]C=C.OC(O)(O)C=[SH+], ΔE 37.7 ± 2.1 kcal/mol, barrier 50.4 ± 2.1 kcal/mol  (hydrogen transfer between molecules)

C=CC=C=CCCCl
* ClCC/C=C1/C=CC1, ΔE -2.5 ± 0.6 kcal/mol, barrier 37.9 ± 0.6 kcal/mol  (ring closure (ring of 4))
* ClCC/C=C1\C=CC1, ΔE -2.3 ± 0.6 kcal/mol, barrier 39.0 ± 0.6 kcal/mol  (ring closure (ring of 4))
* C/C=C\C#CCCCl, ΔE -2.9 ± 0.6 kcal/mol, barrier 47.4 ± 0.6 kcal/mol  ([1,5] hydrogen shift)
* CC1C=C1/C=C/CCl, ΔE 17.8 ± 0.6 kcal/mol, barrier 56.2 ± 0.6 kcal/mol
* CC1C=C1/C=C\CCl, ΔE 17.3 ± 0.6 kcal/mol, barrier 60.7 ± 0.6 kcal/mol
* C=CC=C=CC=C.Cl, ΔE 15.3 ± 0.6 kcal/mol, barrier 62.6 ± 0.6 kcal/mol  (loss of hydrogen chloride)
* C#CCC=C.C=CCl, ΔE 31.2 ± 0.6 kcal/mol, barrier 65.0 ± 0.6 kcal/mol
* C1=CC2=CC2CC1.Cl, ΔE 27.2 ± 0.6 kcal/mol, barrier 68.7 ± 0.6 kcal/mol  (loss of hydrogen chloride)
* C=C/C=C\C=C\CCl, ΔE -14.9 ± 0.6 kcal/mol, barrier 69.7 ± 0.6 kcal/mol  ([1,3] hydrogen shift)
* C#C.C#CCCCCl, ΔE 42.5 ± 0.6 kcal/mol, barrier 75.3 ± 0.6 kcal/mol  (loss of acetylene)

O=C=C(F)P1NC1=O
* N=C=O.O=C1P=C1F, ΔE -3.9 ± 0.6 kcal/mol, barrier 9.4 ± 0.6 kcal/mol  (loss of isocyanic acid)
* N=C1OC(=O)C(F)=P1, ΔE -37.1 ± 0.6 kcal/mol, barrier 13.2 ± 0.6 kcal/mol  ([3,3] sigmatropic shift)
* O=C1NP=C(F)C1=O, ΔE -41.9 ± 0.6 kcal/mol, barrier 18.2 ± 0.6 kcal/mol  ([1,3] shift of a group)
* N=C1OP1C(F)=C=O, ΔE 3.1 ± 0.6 kcal/mol, barrier 23.2 ± 0.6 kcal/mol  ([1,3] shift of a group)
* O=C=N/P=C(/F)C=O, ΔE -37.4 ± 0.6 kcal/mol, barrier 37.6 ± 0.6 kcal/mol

OC=[SH+]
* [OH2+]C=S, ΔE 26.2 ± 0.2 kcal/mol, barrier 46.2 ± 0.3 kcal/mol  ([1,3] hydrogen shift)
* O=C[SH2+], ΔE 19.6 ± 0.2 kcal/mol, barrier 50.0 ± 0.2 kcal/mol  ([1,3] hydrogen shift)
* OC#[S+].[H][H], ΔE 35.1 ± 0.2 kcal/mol, barrier 81.8 ± 0.2 kcal/mol  (loss of hydrogen)
* O[C][SH2+], ΔE 58.0 ± 0.2 kcal/mol, barrier 88.2 ± 0.2 kcal/mol  ([1,2] hydrogen shift)
* O=C=[SH+].[H][H], ΔE 35.1 ± 0.2 kcal/mol, barrier 91.8 ± 0.2 kcal/mol  (loss of hydrogen)

C=C=C(C)N(CC)SNC
* C=C/C(C)=N\CC.CN=S, ΔE 14.2 ± 2.1 kcal/mol, barrier 36.0 ± 0.7 kcal/mol
* C=C=C(C)[N-]CC.C[NH+]=S, ΔE 36.2 ± 2.1 kcal/mol, barrier 44.2 ± 2.1 kcal/mol  (dissociation)
* C=C.C=C/C(C)=N\SNC, ΔE 1.9 ± 0.7 kcal/mol, barrier 59.4 ± 0.7 kcal/mol  (loss of ethylene)